Computed reactions and their energies (electronic energies, gas phase; products apart; closed-shell steps only; ±1.1 kcal/mol)

**Cc1ccc(NC(C(=O)O)P(C)C)cc1**

| product | reaction energy (kcal/mol) |
|---|---|
| Cc1ccc(/N=C/P(C)C)cc1.O.[C-]#[O+] | 32.3 |